Loss of hydrogen chloride, calculated (electronic energies, gas phase; products apart; closed-shell steps only)

reaction energy, barrier in kcal/mol
- CCC(S)(Cl)CC(C)C → CCC(=S)CC(C)C.Cl: 10.6 ± 0.6, 36.6 ± 0.6
- C=CC(Cl)=C=C(C)C → C=C=C=C=C(C)C.Cl: 33.6 ± 0.6, 64.3 ± 2.1
- OC1(Cl)C=CCSC1 → Cl.OC1=CC=CSC1: 11.1 ± 0.6, 35.4 ± 0.6
- OC(Cl)CCCCl → C=CCC(O)Cl.Cl: 17.9 ± 0.5, 59.8 ± 0.5
- [BH3-][N+](C)(C)CC(=O)Cl → Cl.[BH3-][N+]1(C)CC(=O)C1: 22.0 ± 0.6, 68.4 ± 0.6
- BN[C@H](F)[C@]1(Cl)C[C@H]1N → BNC(F)C(=C)C=N.Cl: 5.4 ± 0.6, 29.2 ± 0.7
- CC1(Cl)CC=CC=CC1 → CC1=CC=CC=CC1.Cl: 12.2 ± 0.6, 49.2 ± 0.6
- CCOC(=S)C(=O)Cl → CC1OC(=S)C1=O.Cl: 19.2 ± 0.6, 66.7 ± 0.6
- CCC(S)(Cl)CC(C)C → CC/C(S)=C/C(C)C.Cl: 13.3 ± 0.6, 40.9 ± 0.6
- CC/C=C(\Cl)C(C)CN → CCC=C=C(C)CN.Cl: 29.3 ± 0.6, 62.8 ± 0.6